Retro-[2+2] cycloaddition, calculated barrier and reaction energy (electronic energies, gas phase; products apart; closed-shell steps only)

(barrier, reaction energy; kcal/mol)
C=C1OCC1CCl | C=C=CCCl.C=O | 82.7 ± 0.6 | 28.1 ± 0.5
CN1C[C@H](CO)[C@@]1(C)F | C/N=C(/C)F.C=CCO | 64.9 ± 2.1 | 13.7 ± 0.6
CN1COC1(C)O | C/N=C(/C)O.C=O | 35.9 ± 0.5 | 6.5 ± 0.5
OB1NCC1Br | C=CBr.N=BO | 53.2 ± 0.4 | 35.4 ± 0.4
CC1O/C(=N/C#N)N1S | C/C=N/S.N#CN=C=O | 35.3 ± 0.6 | 2.2 ± 0.6
C[C@H]1O[C@@H](Br)S1 | CC=S.O=CBr | 40.3 ± 0.4 | 4.2 ± 0.4
CN1COC1(C)O | C=NC.CC(=O)O | 49.0 ± 0.5 | -9.7 ± 0.5
C[C@H](CO)[C@@]1(C)[C@H](C)CN1C | C/N=C(/C)C(C)CO.C=CC | 70.5 ± 2.2 | 13.3 ± 0.8
C=C1OCC1CCl | C=C=O.C=CCCl | 59.3 ± 0.5 | 8.3 ± 0.5
CC(O)OC1COC1 | C=COC(C)O.C=O | 71.8 ± 0.3 | 7.9 ± 0.3
N=COC1=COC1Cl | C#COC=N.O=CCl | 76.7 ± 0.6 | 16.2 ± 0.6
CC1=N[C@H](C)[C@@H]1C#CBr | C/C=C\C#CBr.CC#N | 66.3 ± 0.6 | -2.9 ± 0.6